Calculated barriers (gas phase, no zero-point energy; relative to separate molecules; closed-shell steps only)

CCNC(Cl)CN=O

| product | barrier (eV) |
|---|---|
| CC/N=C/CN=O.Cl | 1.10 ± 0.02 |
| C=NO.CC/N=C/Cl | 1.64 ± 0.02 |
| C=NO.CC/N=C\Cl | 1.72 ± 0.02 |
| CC/N=C(\Cl)CNO | 1.92 ± 0.02 |
| CCN1C(Cl)C[NH+]1[O-] | 2.08 ± 0.09 |
| CCNC(Cl)/C=N/O | 2.85 ± 0.02 |

C=C1NSC1=O.C[C@H]1C[C@H]1CCl

| product | barrier (eV) |
|---|---|
| OC1=C(CC[C@H]2C[C@H]2CCl)NS1 | 3.02 ± 0.04 |

CC1=CC(F)S1.OC#CCP

| product | barrier (eV) |
|---|---|
| C[C@]1(C(=C=O)CP)C[C@H](F)S1 | 0.67 ± 0.03 |

CC/C=N/C.CN1SC([O-])=C=[S+]1

| product | barrier (eV) |
|---|---|
| C/N=C/CCC1SN(C)SC1=O | 1.13 ± 0.04 |
| C/N=C/[C@H](C)[C@H]1SN(C)SC1=O | 1.71 ± 0.04 |

C=C(C)CSC1=CC1C

| product | barrier (eV) |
|---|---|
| C=C(C)C[C@H]1C(=S)[C@@H]1C | 1.06 ± 0.03 |

CC[C@H]1[C@H]2ON1[C@H]2F

| product | barrier (eV) |
|---|---|
| CC/C=N/C(F)C=O | 1.07 ± 0.09 |

CSC#C/N=C(\C)OP

| product | barrier (eV) |
|---|---|
| CSC#CNC1(C)OP1 | 2.01 ± 0.03 |
| CSC#CN1CC1OP | 3.40 ± 0.09 |

CC(C)(C)OC(=[OH+])CB(O)O

| product | barrier (eV) |
|---|---|
| C.CC(C)=[O+]C(=O)CB(O)O | 2.47 ± 0.03 |
| CC(=[OH+])CB(O)O.CC(C)=O | 3.31 ± 0.03 |
| CC/C(C)=[O+]/C(O)CB(O)O | 3.67 ± 0.03 |
| CC(C)(O)CC(=[OH+])CB(O)O | 5.08 ± 0.03 |